Computed reactions and their energies (gas phase, electronic energies; reactants and products apart; machine-learned potential, ±0.8 kcal/mol)

Reactions of C=C=C(NOC)OCOC

| product | reaction energy (kcal/mol) | kind |
|---|---|---|
| C=CC(=N)OCOC.C=O | -53.5 | loss of formaldehyde |
| C=C/C(=N/OC)OCOC | -32.2 | [1,3] hydrogen shift |
| C=C1C(OCOC)N1OC | 7.1 |  |
| C=C(C)C(=O)NOC.C=O | -35.0 | loss of formaldehyde |

* * *

Reactions of CC(F)C1C=C1.F[C@]12C[Si@H]1S2

| product | reaction energy (kcal/mol) | kind |
|---|---|---|
| C=C(F)S[Si@@H]1[C@H]2[C@H]([C@H](C)F)[C@H]21 | -49.9 |  |
| C[C@H](F)[C@H]1[C@@H]2[SiH2]C=C(F)S[C@@H]21 | -71.1 |  |

* * *

Reactions of C=C(N)SC=N.CC1=NC(=O)C1=S

| product | reaction energy (kcal/mol) | kind |
|---|---|---|
| CC1=NC(O)(CC(=N)SC=N)C1=S | -17.5 | addition |
| C=C(N)SC(N)N1C(=C)C(=S)C1=O | -20.9 | addition |
| C=C(N)S/C=N/C1(O)N=C(C)C1=S | -10.5 | addition |